Calculated barriers (gas phase, no zero-point energy; ±2 kJ/mol)

C/N=C/C(O)CF

| product | barrier (kJ/mol) |
|---|---|
| CNCC(=O)CF | 161 |
| C=C(O)/C=N/C.F | 265 |
| CN/C=C(/O)CF | 283 |
| C/N=C/C(C)=O.F | 293 |
| C/N=C/CC=O.F | 302 |
| C/N=C/C=C\F.O | 331 |
| C/N=C/C=C/F.O | 333 |
| CN=C=CCF.O | 352 |
| C=NC.O=CCF | 430 |